[1,3] hydrogen shift: 15 computed examples (gas phase, no zero-point energy; closed-shell steps only)

(barrier, reaction energy; kJ/mol)
- CSC1=CC1 → CSC1C=C1: 381 ± 2, 19 ± 1
- COC1=CC1 → COC1C=C1: 368 ± 2, -3 ± 1
- CN1N=CC/C1=C\O → CN1N=CCC1C=O: 278 ± 2, -29 ± 2
- N#CCCSCc1ccc(N)cc1 → N#CCCSCC1=CCC(=N)C=C1: 345 ± 4, 120 ± 4
- Cc1ccc(C2C=C2)cc1 → Cc1ccc(C2=CC2)cc1: 260 ± 2, -18 ± 2
- S=C(Cl)C1CCC=NC1 → S/C(Cl)=C1/CCC=NC1: 270 ± 3, 21 ± 3
- NC(=O)C1C=C1c1cccs1 → N=C(O)C1C=C1c1cccs1: 192 ± 3, 48 ± 3
- C/C=C(\COC)NC → C/[C-]=C(\COC)[NH2+]C: 292 ± 2, 267 ± 2
- CN(C)C1=CC1C(F)(F)F → C[NH+](C)C1=C[C-]1C(F)(F)F: 380 ± 3, 262 ± 3
- C=C(C)CSC → CSC=C(C)C: 326 ± 2, -6 ± 2
- CC(=O)NCSCOC(F)(F)F → C=C(O)NCSCOC(F)(F)F: 296 ± 4, 103 ± 4
- COC(=O)C1C=C1P(C)C → CO/C(O)=C1C=C\1P(C)C: 339 ± 3, 174 ± 3
- ClC1=CC1 → ClC1C=C1: 393 ± 2, -23 ± 1
- C=C1C(=N)[C@@H](C)C[C@H]1O → C=C1C(N)=C(C)CC1O: 332 ± 3, -7 ± 3
- CS(=O)(=O)CSCCO → CS(=O)(O)=CSCCO: 258 ± 3, 155 ± 3